Easiest reactions found, calculated (gas phase, electronic energies; products apart)

{"reactant": "CC[C@@](C)(Cl)[C@H]1CN1", "reactions_kcal_mol": [{"product": "[CH2-]/[NH+]=C/C(C)(Cl)CC", "barrier": 47.6, "reaction_energy": 21.9, "error": 0.6, "type": "ring opening"}, {"product": "C=C(CC)C1CN1.Cl", "barrier": 48.5, "reaction_energy": 22.0, "error": 0.6, "type": "loss of hydrogen chloride"}, {"product": "C/C=C(\\C)C1CN1.Cl", "barrier": 49.3, "reaction_energy": 20.3, "error": 0.6, "type": "loss of hydrogen chloride"}, {"product": "CCC(C)(Cl)CC=N", "barrier": 64.0, "reaction_energy": -14.4, "error": 2.1}, {"product": "CCC(C)(Cl)/C=N/C", "barrier": 67.7, "reaction_energy": -10.9, "error": 0.6}]}